Computed reactions, easiest found (electronic energies, gas phase; products apart; from a machine-learned potential, ±0.7 kcal/mol)

Reactions of C#C[C@](C)(S)O[C@@H](S)OC
1. C#CC(C)(S)OC=S.CO; activation energy 36.6 kcal/mol   energy change 12.1 kcal/mol  (loss of methanol)
2. CC(S)=C=CS.COC=O; activation energy 40.2 kcal/mol   energy change -16.4 kcal/mol
3. C#CC(C)=S.COC(O)S; activation energy 40.4 kcal/mol   energy change 7.2 kcal/mol
4. C=C=C(C)S.COC(=O)S; activation energy 41.7 kcal/mol   energy change -21.1 kcal/mol
5. COC=C=C(C)S.O=CS; activation energy 50.8 kcal/mol   energy change -2.7 kcal/mol
6. COC1OC(C)=C(S)CS1; activation energy 56.4 kcal/mol   energy change -41.3 kcal/mol
7. C=C1S[C@@H](OC)O[C@@]1(C)S; activation energy 59.4 kcal/mol   energy change -39.1 kcal/mol